Substituent effects on [R]C1CN1, calculated (gas phase, no zero-point energy; closed-shell steps only; lowest routes found)

R = 4-(trifluoromethyl)phenyl: FC(F)(F)c1ccc(C2CN2)cc1 → N=CCc1ccc(C(F)(F)F)cc1

barrier, reaction energy (kcal/mol)
2-thienyl: 53 ± 2, -16 ± 1
vinyl: 54 ± 2, -15 ± 1
4-methoxyphenyl: 55 ± 2, -16 ± 1
isopropenyl: 55 ± 2, -16 ± 1
4-methylphenyl: 55 ± 2, -16 ± 1
phenyl: 55 ± 2, -16 ± 1
4-(trifluoromethyl)phenyl: 56 ± 2, -15 ± 1
4-pyridyl: 56 ± 2, -15 ± 1
trimethylsilyl: 57 ± 2, -20 ± 1
methylthio: 57 ± 2, -17 ± 1
methoxy: 61 ± 2, -13 ± 1
hydroxy: 62 ± 2, -15 ± 1
isopropyl: 63 ± 2, -16 ± 1
tert-butyl: 63 ± 2, -15 ± 1
trifluoromethyl: 64 ± 2, -17 ± 1
aminomethyl: 64 ± 2, -17 ± 1
2-hydroxyethyl: 64 ± 2, -16 ± 1
fluoro: 66 ± 2, -14 ± 1